Calculated relative energies of isomers, kcal/mol (electronic energies, gas phase; best shapes found; machine-learned potential)

isomer,energy
C=C(N)/N=C/C#N,0.0
CC(=N)N=C=C=N,36.1 ± 0.5
N=C1[C]N=C(N)C1,38.1 ± 2.1
C=C(N)N=C=C=N,39.6 ± 0.5

---

isomer,energy
C1=N/CC[SiH2]SCO/1,0.0
SCOC1=NCC[SiH2]1,15.3 ± 0.6
[S-]COC1=[NH+]CC[SiH2]1,30.4 ± 0.6

---

isomer,energy
C=C1CCN=C(C)C1=S,0.0
C=C1CCNC(=C)C1=S,7.5 ± 0.6
C=CC(=C)C(=S)C(C)=N,17.9 ± 0.6
C=NC(=C)C(=S)C(=C)C,25.2 ± 0.6
C=C1CC[N-]C(=C)C1=[SH+],49.5 ± 2.5

---

isomer,energy
C[C@@H](P)[C@@H]1BS1,0.0
BS[C@@H]1P[C@@H]1C,0.7 ± 0.4
C/C=C1/[BH2-][S+]1P,13.2 ± 0.4
CC(P)C1=[S+][BH2-]1,15.5 ± 0.4
B/C(S)=C(/C)P,19.8 ± 0.4
CC(P)C1=[BH-][SH+]1,29.4 ± 0.4

---

isomer,energy
CB(F)C#CC#CCl,0.0
CB1C(F)=C1C#CCl,48.4 ± 0.6
CB(C#CF)C#CCl,55.2 ± 0.6
FC1=C=C=C(Cl)CB1,62.7 ± 0.6
C=B/C(C#CCl)=C/F,64.7 ± 0.6
C=B/C(F)=C/C#CCl,67.3 ± 0.6
C=BC(F)=C=C=CCl,73.2 ± 0.6

---

isomer,energy
O=C(Br)C(=O)CC(Br)CCl,0.0
O=C(Br)[C@@]1(Cl)C[C@H](Br)CO1,2.2 ± 0.7
O=C(Br)[C@]1(Cl)OCC[C@H]1Br,4.2 ± 0.7
C=C(Br)CC(O)(Cl)C(=O)Br,9.0 ± 0.7
O=CC(Br)C/C(Cl)=C(\O)Br,15.6 ± 0.7